[4+2] cycloaddition, calculated reaction energy and barrier (gas phase, no zero-point energy; relative to separate molecules; closed-shell steps only; machine-learned potential, ±0.9 kcal/mol)

(reaction energy, barrier; kcal/mol)
- C=P.c1ccc(-c2ccncc2)nc1 → C1=C[C@H]2CP[C@@H]1N=C2c1ccncc1: -13.4, 14.6
- C=P.FC(F)(F)Oc1ccccn1 → FC(F)(F)O[C@]12C=C[C@H](C=N1)CP2: -7.2, 19.2
- C=CC(=C)C.C=Cc1ccccn1 → CC1=CCC(c2ccccn2)CC1: -42.6, 20.1
- Brc1ccccn1.C=P(C)(C)C → CP1(C)(C)CC2C=CC1(Br)N=C2: 8.7, 20.9
- CC(C)/C=C/P.FC#CC#CN1NO1 → CC(C)[C@H]1C(F)=C=C=C(N2NO2)[C@@H]1P: -28.6, 25.2
- C=COC.N#CCc1ccccn1 → CO[C@H]1C[C@H]2C=C[C@@H]1C(CC#N)=N2: -3.9, 29.8
- C=COC.OB(O)c1ccccn1 → CO[C@H]1C[C@@H]2C=C[C@H]1C(B(O)O)=N2: -3.5, 31.3
- Brc1ccccn1.C=CO → O[C@H]1C[C@]2(Br)C=C[C@H]1C=N2: -3.4, 32.1
- C=CO.ClCc1ccccn1 → O[C@H]1C[C@]2(CCl)C=C[C@H]1C=N2: -4.9, 32.5
- C=COC.c1ccncc1 → CO[C@H]1C[C@H]2C=C[C@@H]1N=C2: -1.7, 34.1
- Brc1ccccn1.C1=CCC=C1 → BrC1=CC=C[C@H]2[C@@H]3C=C[C@@H](C3)N12: 10.9, 35.7
- C=CC(=C)OC.N#Cc1ccccn1 → COC1=CC[C@H]2C=CC=N[C@@]2(C#N)C1: -11.2, 36.4
- C=C/C=C/OC.FC(F)(F)c1ccccn1 → C=C[C@H]1[C@H](OC)[C@@H]2C=C[C@H]1C(C(F)(F)F)=N2: 0.9, 36.8
- C#[N+][O-].FC(F)(F)Oc1ccccn1 → [O-][N+]1=C[C@H]2C=C[C@]1(OC(F)(F)F)N=C2: 10.0, 37.9
- Brc1ccccn1.c1ccoc1 → Br[C@]12C=C[C@H](C=N1)[C@@H]1C=CO[C@@H]12: 10.8, 38.1
- CC(=O)Oc1ccccn1.c1ccoc1 → CC(=O)O[C@]12N=CC=C[C@H]1[C@H]1C=C[C@@H]2O1: 15.9, 39.4
- C#N.c1ccc(-c2cccs2)nc1 → c1csc([C@@]23C=C[C@@H](C=N2)C=N3)c1: 20.4, 40.5
- Brc1ccccn1.c1c[nH]cn1 → Br[C@]12C=C[C@H](C=N1)[C@@H]1NC=N[C@@H]12: 15.1, 41.5
- C#Cc1ccccn1.C#N → C#C[C@@]12C=C[C@@H](C=N1)C=N2: 20.4, 41.8
- C=CO.CC#Cc1ccccn1 → CC#CC1=C[C@H]2C=CN1[C@@H](O)C2: 12.5, 42.7
- N#Cc1ccccn1.c1c[nH]cn1 → N#CC1=C[C@H]2[C@@H](C=N1)[C@H]1C=N[C@@H]2N1: 26.4, 44.4
- c1cc[nH]c1.c1ccc(C2CC2)nc1 → C1=C[C@@H]2N[C@H]1[C@@H]1C=C(C3CC3)N=C[C@@H]12: 29.8, 46.0
- COC(=O)c1ccccn1.O=CO → COC(=O)C1=N[C@H]2C=C[C@@H]1[C@H](O)O2: 29.4, 49.3
- O=CO.c1ccc(-c2cccs2)nc1 → O[C@H]1O[C@H]2C=CC=NC2=C2SC=C[C@H]21: 38.6, 53.6
- COc1ccccn1.c1ccncc1 → COC1=C[C@H]2C=CN1[C@@H]1N=CC=C[C@H]21: 51.7, 66.9